Isomers by computed energy, kcal/mol (gas phase, electronic energies; best shapes found; from a machine-learned potential, ±0.6 kcal/mol)

CS/C(=C/O)OC(=N)F < CS[C@]1(O)C(F)=N[C@H]1O < CS[C@]12O[C@@]1(F)N[C@H]2O < CS[C@]1([O-])C(F)=[NH+][C@H]1O
0.0, 8.4, 27.7, 32.1